Isomers by computed energy, kcal/mol (electronic energies, gas phase; best shapes found; machine-learned potential, ±0.6 kcal/mol)

| isomer | energy |
|---|---|
| C=C(C=O)C(C)(C)Br | 0.0 |
| CC1=C(O)CC1(C)Br | 7.1 |
| C=C1[C@H](O)C[C@@]1(C)Br | 14.6 |